Ring opening, calculated reaction energy (gas phase, electronic energies; closed-shell steps only)

reaction energy in kJ/mol
CBC1(CC)CC2=NN=NN21 | CBC1(CC)CC(N=[N+]=[N-])=N1 | 8 ± 3
C1CC[C+](C2CO2)C1 | C=[O+]C=C1CCCC1 | -25 ± 1
CO[SiH2]C1(C(=O)F)OC=C1Cl | CO[SiH2]/C(C(=O)F)=C(/Cl)C=O | -130 ± 3
C=C(C)C1=NCN1 | C=NC(=N)C(=C)C | -33 ± 2
OC1CC=C1CCCF | C=C/C(=C/O)CCCF | -45 ± 3
SCNC1N=C=CN1 | N#C[CH-]/[NH+]=C/NCS | -136 ± 2
C1=COC/C(=C2\CO2)N1 | C=C([O-])C1=[NH+]C=COC1 | -71 ± 3
CC1(O)C=C(SC=O)C1 | C=C(/C=C(/C)O)SC=O | -48 ± 3
CC/C(O)=C/[C@]1(C)N[C@H]1C | C/C=[NH+]/[C-](C)/C=C(\O)CC | 68 ± 3
CN1CN2OC2=C1F | [CH2-][N+]1=C(/C(F)=N/C)O1 | 19 ± 3
C=C1N=C(C)N=C(C)C1C | C=C=N/C(C)=N\C(C)=C/C | 137 ± 3
C/C=C1\NC12CN2 | C/C=C(\[NH-])C1=[NH+]C1 | 90 ± 9
CCN1[C]C=CC1=O | CCN=C=CC=C=O | 0 ± 2
CN1CN2OC2=C1F | CN1C[N+]([O-])=C=C1F | -111 ± 2
CC1=CC=NNC1 | C=C(C)/C=C\N=N | 87 ± 2